Calculated relative energies of isomers, kcal/mol (electronic energies, gas phase; best shapes found; ±0.6 kcal/mol)

| isomer | energy |
|---|---|
| COCC1=NOC(C)C1 | 0 |
| COCC1=NOCCC1 | 5 |
| C=CC/C(COC)=N\O | 14 |
| COC[C@]1(N=O)C[C@H]1C | 32 |

| isomer | energy |
|---|---|
| Cc1ccc(C2=NNCC2)cc1 | 0 |
| Cc1ccc([C-]2CCN=[NH+]2)cc1 | 23 |
| C=CC(N=N)c1ccc(C)cc1 | 28 |

| isomer | energy |
|---|---|
| O=C1CCC1C(P)=S | 0 |
| OC1=C(C(P)=S)CC1 | 0 |
| O=C=CC/C=C(/P)S | 6 |
| OC1=CCC1C(P)=S | 15 |

| isomer | energy |
|---|---|
| C#C[SiH2]N | 0 |
| CC1=N[SiH2]1 | 17 |
| C=C1N[SiH2]1 | 26 |
| N=C1C[SiH2]1 | 37 |
| C=[C-][NH+]=[SiH2] | 54 |